Calculated reactions, lowest barriers found (electronic energies, gas phase; products apart; ±3 kJ/mol)

# CCSS/C(C)=C(\C)C=O

| product | barrier (kJ/mol) | reaction energy (kJ/mol) |
|---|---|---|
| CC(=S)C(C)C=O.CC=S | 193 | 123 |
| C=C(C=O)C(C)=S.CCS | 227 | 122 |

# O=C(F)CN1CC[SiH2]C1

| product | barrier (kJ/mol) | reaction energy (kJ/mol) |
|---|---|---|
| O=CCN1CC[SiH](F)C1 | 217 | -138 |
| F[C@H]1CN2CC[Si@@H](C2)O1 | 233 | -86 |
| FCN1CC[SiH2]C1.[C-]#[O+] | 253 | 55 |
| O=C(F)C[NH+]1CC[SiH-]C1 | 260 | 191 |
| C1=NCC[SiH2]1.C=C(O)F | 282 | 150 |
| F.O=C1CN2CC[SiH]1C2 | 296 | 84 |
| O/C(F)=C/N1CC[SiH2]C1 | 331 | 108 |
| O=C(CF)N1CC[SiH2]C1 | 371 | 3 |
| C1=NC[SiH2]C1.C=C(O)F | 453 | 139 |

# C[C@]1(F)C=N[C@H]1Cl

| product | barrier (kJ/mol) | reaction energy (kJ/mol) |
|---|---|---|
| C/C(F)=C\N=C/Cl | 165 | -57 |
| C=C1C=NC1Cl.F | 279 | 60 |